Computed reactions and their energies (gas phase, electronic energies; products apart; from a machine-learned potential, ±1.8 kJ/mol)

**NP(F)C=C=O**
- NC(=O)/C=P/F: energy change 21 kJ/mol
- N/P=C/C(=O)F: energy change 55 kJ/mol
- [NH3+]P(F)C#C[O-]: energy change 120 kJ/mol
- F.NP=C=C=O: energy change 167 kJ/mol
- C#CO.N=PF: energy change 261 kJ/mol
- F.N=PC=C=O: energy change 179 kJ/mol
- C#COP(N)F: energy change 96 kJ/mol
- O=C1CP(F)N1: energy change -53 kJ/mol


**C=N/C=C\C(N)(O)S**
- C=N/C=C\C([NH3+])(O)[S-]: energy change 49 kJ/mol
- C=N/C=C\C(N)=S.O: energy change -22 kJ/mol
- C=N/C=C\C(=N)S.O: energy change 41 kJ/mol